Loss of hydrogen chloride, calculated reaction energy and barrier (gas phase, electronic energies; products apart; closed-shell steps only)

(reaction energy, barrier; eV)
NC(C=O)/C=N\C(=O)Cl | Cl.O=CC1C=NC(=O)N1 | -0.33 ± 0.03 | 0.67 ± 0.03
C=C(ON)C(C)C(=O)Cl | C=C1ONC(=O)C1C.Cl | -0.01 ± 0.03 | 0.74 ± 0.03
C/N=C(\Cl)[C@H](N)[C@H](C)ONC | C/N=C1/[C@H](N)[C@H](C)ON1C.Cl | 0.22 ± 0.03 | 0.92 ± 0.03
ON(Cl)CS | Cl.O=NCS | 0.02 ± 0.02 | 1.29 ± 0.02
C[C@H]1CCC[C@](C)(Cl)O1 | C=C1CCCC(C)O1.Cl | 1.06 ± 0.03 | 1.59 ± 0.03
COCC([SiH3])(Cl)OC | COCC(=[SiH2])OC.Cl | 1.60 ± 0.02 | 2.14 ± 0.02
CC[C@H]1C[C@H](Cl)C(Cl)=N1 | CCC1=NC(Cl)=CC1.Cl | 0.61 ± 0.03 | 2.21 ± 0.03
O/C=C/C#CCCNCl | Cl.N=CCC#C/C=C/O | -0.50 ± 0.03 | 2.59 ± 0.09
BC=C=C(C)CCCl | BC=C=C(C)C=C.Cl | 0.67 ± 0.02 | 2.64 ± 0.02
C[C@H](CCl)[C@](O)(Cl)C(Cl)=C=O | C=C(C)C(O)(Cl)C(Cl)=C=O.Cl | 0.82 ± 0.03 | 2.73 ± 0.03